Loss of hydrogen, calculated (gas phase, no zero-point energy; reactants and products apart; closed-shell steps only; from a machine-learned potential)

barrier, reaction energy in kcal/mol
C/N=N\COC(O)O | C=N/N=C/OC(O)O.[H][H] | 57.9 ± 0.6 | 10.6 ± 0.6
C/N=C\C(F)F | C=NC=C(F)F.[H][H] | 71.0 ± 0.4 | 36.2 ± 0.4
CC(Cl)=C(N)N | C=C(Cl)C(=N)N.[H][H] | 65.0 ± 0.4 | 30.3 ± 0.4
C=NCN(C)C.NO | C=NCN(C)C.N=O.[H][H] | 71.7 ± 0.6 | 44.1 ± 2.1
BO.C#C/C=N\C | C#CBO.[C-]#[N+]C.[H][H] | 52.5 ± 0.5 | 14.8 ± 0.5
C/N=C/CN | C=N/C=C/N.[H][H] | 87.2 ± 0.4 | 31.1 ± 0.3
C/C=N\CC#N | C=C/N=C\C#N.[H][H] | 67.4 ± 0.4 | 34.4 ± 0.4
C=NCB(O)O | OB1CN=CO1.[H][H] | 87.0 ± 0.5 | 21.5 ± 0.4
C/N=C/CO | C/N=C/C=O.[H][H] | 97.2 ± 0.4 | 27.2 ± 0.3
C/N=C/CC#N | C=N/C=C/C#N.[H][H] | 89.9 ± 0.4 | 34.4 ± 0.4